Lowest calculated barriers found (electronic energies, gas phase; reactants and products apart; closed-shell steps only; from a machine-learned potential)

C=NCCN.[N-]=[N+]=N
  [N-]=[N+]=NCNCCN   activation energy 4 ± 1 kcal/mol, reaction energy -15 ± 1 kcal/mol
  NCCN1CNN=N1   activation energy 23 ± 1 kcal/mol, reaction energy -12 ± 1 kcal/mol
  C=[N+](CCN)/N=N\[NH-]   activation energy 27 ± 1 kcal/mol, reaction energy 24 ± 1 kcal/mol
  NCCN1CN=NN1   activation energy 32 ± 1 kcal/mol, reaction energy -2 ± 1 kcal/mol
  C=NCC[NH2+][NH-].N#N   activation energy 39 ± 1 kcal/mol, reaction energy -5 ± 1 kcal/mol
  N=[N+]([NH-])C/N=C/CN   activation energy 50 ± 1 kcal/mol, reaction energy 5 ± 1 kcal/mol
  N#N.NCCN1CN1   activation energy 57 ± 2 kcal/mol, reaction energy -35 ± 1 kcal/mol

* * *

CN(C)/C=N/CN(C)C
  C=NC.C=NCN(C)C   activation energy 63 ± 1 kcal/mol, reaction energy 31 ± 1 kcal/mol
  CNC.[C-]#[N+]CN(C)C   activation energy 87 ± 1 kcal/mol, reaction energy 29 ± 1 kcal/mol
  CNC/N=C(\C)N(C)C   activation energy 96 ± 1 kcal/mol, reaction energy -4 ± 1 kcal/mol